Partners for C/C=C/C=O: lowest computed barriers found (gas phase, electronic energies; relative to separate molecules; machine-learned potential, ±0.5 kcal/mol)

- hydrogen bromide → CC(Br)/C=C\O (barrier 6.0 kcal/mol, reaction energy -10.6 kcal/mol)
- phosphaethene → CC1C=COCP1 (barrier 12.3 kcal/mol, reaction energy -25.7 kcal/mol)
- N,N-dimethylvinylamine → C[C@H]1C=CO[C@@H](N(C)C)C1 (barrier 13.8 kcal/mol, reaction energy -26.5 kcal/mol)
- furan → C[C@H]1[C@H](C=O)[C@@H]2C=C[C@H]1O2 (barrier 20.5 kcal/mol, reaction energy -8.0 kcal/mol)
- 1-methoxybutadiene → C/C=C/[C@H]1CC=C[C@@H](OC)O1 (barrier 22.1 kcal/mol, reaction energy -22.1 kcal/mol)
- silane → CC/C=C\O[SiH3] (barrier 27.5 kcal/mol, reaction energy -38.6 kcal/mol)